Isomers, calculated energies in kcal/mol (electronic energies, gas phase; best shapes found; from a machine-learned potential, ±0.6 kcal/mol)

| isomer | energy |
|---|---|
| C=C(C)C1SC1=O | 0.0 |
| C=C1CC1C(=O)S | 11.6 |
| C=C1CC1C(O)=S | 13.6 |
| C=C=C/C=C(\O)S | 20.2 |
| C#CC/C=C(/O)S | 27.2 |
| C=C1C/C1=C(\O)S | 37.0 |

---

| isomer | energy |
|---|---|
| C#CC([SiH2]CC(=C)Br)=C(C)C | 0.0 |
| C=C(Br)C[SiH]1C(=C)C1=C(C)C | 8.3 |
| C#C/C(=[SiH]\CC(=C)Br)C(C)C | 20.2 |

---

| isomer | energy |
|---|---|
| CC[C@@H]1SCSN[C@@]1(C)CC | 0.0 |
| CC[C@H](SC=S)[C@@](C)(N)CC | 3.6 |
| CC[C@@H](C)[C@@]1(CC)NSCS1 | 5.5 |
| [CH2-][S+]1SNC(C)(CC)C1CC | 40.3 |

---

| isomer | energy |
|---|---|
| O[C@@H]1C[C@H]2CN[C@@H](C1)C2 | 0.0 |
| C[C@H]1C[C@@H](CC=O)CN1 | 8.1 |
| C[C@H](O)C[C@@H]1CC=NC1 | 8.1 |
| C=N[C@@H]1CCC[C@@H](O)C1 | 8.6 |
| C[C@H]1CN[C@@H](CC=O)C1 | 9.4 |